Computed reactions, easiest found (electronic energies, gas phase; products apart; closed-shell steps only)

Start: CO[Si@H](C)C(=N)[C@H](CO)N=S

| product | reaction energy (kcal/mol) | barrier (kcal/mol) | kind |
|---|---|---|---|
| C=O.CO[SiH](C)C(=N)/C=N/S | +1.2 ± 2.1 | 31.6 ± 2.1 | loss of formaldehyde |

---

Start: CC(C)(C)C=C=CC1CC1

| product | reaction energy (kcal/mol) | barrier (kcal/mol) | kind |
|---|---|---|---|
| CCC=C=C=CC(C)(C)C | -0.7 ± 0.4 | 61.2 ± 2.1 |  |
| C#CCC1CC1.C=C(C)C | +26.3 ± 0.4 | 61.9 ± 0.4 |  |
| C=CCC=C=CC(C)(C)C | -5.0 ± 0.4 | 62.8 ± 2.1 |  |
| C=C(C)C=C=CC(C)(C)C | -12.4 ± 0.4 | 71.7 ± 2.1 |  |
| CC/C=C/C#CC(C)(C)C | -10.1 ± 0.4 | 73.8 ± 0.4 |  |
| C#CCC(C)(C)C.C1=CC1 | +52.8 ± 0.4 | 74.8 ± 0.4 |  |
| CC(C)(C)CC1=C[C@H]2C[C@@H]12 | +6.4 ± 0.4 | 105.2 ± 0.5 |  |
| CC1(C)C=CC(C2CC2)C1 | -26.4 ± 0.4 | 107.7 ± 0.4 |  |

---

Start: CC1C=CNC(=O)C1

| product | reaction energy (kcal/mol) | barrier (kcal/mol) | kind |
|---|---|---|---|
| CC1C=CN=C(O)C1 | +11.5 ± 0.6 | 45.6 ± 0.6 | [1,3] hydrogen shift |
| CC1C=C([O-])[NH+]=CC1 | +42.1 ± 0.6 | 64.7 ± 0.6 | hydrogen shift |
| C/C(=C/C=N)CC=O | +33.1 ± 0.6 | 70.4 ± 0.6 |  |
| C=C/C=C\NC(=C)O | +41.5 ± 0.6 | 76.3 ± 0.6 |  |
| C=C([O-])/[NH+]=C\C=C/C | +61.3 ± 0.6 | 76.5 ± 0.6 | ring opening |
| CC(C=C=O)/C=C\N | +37.0 ± 0.6 | 83.6 ± 0.6 |  |
| CC1CC=NC(=O)C1 | +10.5 ± 0.6 | 84.4 ± 0.6 |  |
| CC(C)/C=C\N=C=O | +14.8 ± 0.6 | 103.8 ± 0.6 |  |

---

Start: Cc1ccc(C=C=CS)cc1

| product | reaction energy (kcal/mol) | barrier (kcal/mol) | kind |
|---|---|---|---|
| Cc1ccc(/C=C\C=S)cc1 | -15.3 ± 0.8 | 45.2 ± 0.8 | [1,3] hydrogen shift |
| Cc1ccc(/C=C/C=S)cc1 | -18.7 ± 0.8 | 45.7 ± 0.8 | [1,3] hydrogen shift |
| Cc1ccc(/C=C2/CS2)cc1 | -8.2 ± 0.8 | 55.7 ± 2.2 |  |
| Cc1ccc(/C=C\[C]S)cc1 | +28.9 ± 0.8 | 56.1 ± 0.8 | [1,2] hydrogen shift |
| CC1=CCC2(C=C1)C=C2C=S | +50.5 ± 0.8 | 66.0 ± 0.8 |  |

---

Start: N#CC=C=CC=O

| product | reaction energy (kcal/mol) | barrier (kcal/mol) | kind |
|---|---|---|---|
| N#CC#C/C=C\O | +1.6 ± 0.5 | 42.0 ± 0.6 | [1,5] hydrogen shift |
| C#CCC#N.[C-]#[O+] | +4.7 ± 0.5 | 47.7 ± 0.5 | loss of carbon monoxide |
| N#CC=C=C=CO | +14.6 ± 0.5 | 62.9 ± 0.6 | [1,3] hydrogen shift |
| N#C/C=C\C=C=O | -18.9 ± 0.5 | 64.9 ± 0.5 |  |
| C=C=CC#N.[C-]#[O+] | +1.1 ± 0.5 | 75.5 ± 0.5 | loss of carbon monoxide |

---

Start: CC[C@H]1ON=C(CCl)C[C@H]1C

| product | reaction energy (kcal/mol) | barrier (kcal/mol) | kind |
|---|---|---|---|
| CCC(=O)C(C)CC(=N)CCl | -31.0 ± 0.8 | 56.9 ± 2.1 |  |
| C/C=C\CC.C=C(CCl)N=O | +52.2 ± 0.8 | 67.4 ± 0.8 | retro-[4+2] cycloaddition |